Reactions found by calculation (electronic energies, gas phase; relative to separate molecules)

reactant: C=C1CCC(=[CH2:1])[CH:2]1[Cl:3]
product: C=C1CCC([CH2:1][Cl:3])=[CH:2]1
bonds: broken C2-Cl3; formed C1-Cl3
barrier: 1.82 ± 0.09 eV
reaction energy: -0.30 ± 0.02 eV

reactant: ClC1[C:2](=[CH2:1])CC[C:3]1=[CH2:4]
product: Cl[C@@H]1[C@@:2]23CC[C@:3]12[CH2:4][CH2:1]3
bonds: formed C1-C4, C2-C3
barrier: 3.61 ± 0.09 eV
reaction energy: +2.30 ± 0.03 eV

reactant: C=C1CCC(=[CH2:1])[CH:2]1Cl
product: C=C1CCC([CH3:1])=[C:2]1Cl
bonds: broken C2-H3; formed C1-H3
barrier: 4.35 ± 0.03 eV
reaction energy: -0.45 ± 0.02 eV

---

reactant: CC/N=C(/Cl)[CH:1]1N[CH2:2]1
product: CC/N=C(/Cl)[CH-:1][NH+]=[CH2:2]
bonds: broken C1-C2
barrier: 1.81 ± 0.03 eV
reaction energy: +0.41 ± 0.02 eV

reactant: C[CH2:1]/N=C(/Cl)[CH:2]1C[NH:3]1
product: C/[CH:1]=N/C(Cl)=[CH:2]/C[NH2:3]
bonds: broken C1-H4, C2-N3; formed N3-H4
barrier: 2.67 ± 0.03 eV
reaction energy: -0.62 ± 0.02 eV

---

reactant: C1SC[C:4]1=[NH:3].CC(N)C(=[CH2:1])[OH:2]
product: CC(N)C([CH2:1][C:4]1([NH2:3])CSC1)=[O:2]
bonds: broken O2-H5; formed C1-C4, H5-N3
barrier: 0.96 ± 0.03 eV
reaction energy: -1.21 ± 0.03 eV

reactant: C1S[CH2:4]C1=[NH:3].CC(N)[C:2](O)=[CH2:1]
product: C[C@H](N)[C@:2](O)([CH3:1])[NH:3]C1=[CH:4]SC1
bonds: broken C4-H5; formed C1-H5, C2-N3
barrier: 1.79 ± 0.04 eV
reaction energy: -0.71 ± 0.03 eV